Calculated reactions, lowest barriers found (gas phase, electronic energies; reactants and products apart; closed-shell steps only)

reaction, barrier, reaction energy (kJ/mol)
C1CO1.c1ccoc1>>O=CCC1CC=CO1  181 ± 2  -136 ± 1
C1CO1.c1ccoc1>>OCCc1ccco1  242 ± 8  -175 ± 1
C1CO1.c1ccoc1>>C1=C[C@@H]([C@@H]2CO2)OC1  263 ± 1  -27 ± 1
C1CO1.c1ccoc1>>C1=C[C@@H]([C@H]2CO2)OC1  266 ± 1  -27 ± 1
C1CO1.c1ccoc1>>C1=C[C@@H]2CCO[C@H]1O2  267 ± 2  -123 ± 1
C1CO1.c1ccoc1>>C1=C[C@H]2COC[C@@H]1O2  308 ± 1  -96 ± 1
CC1NN=C1F.Cc1cn(C)nc1C>>CC1=NN(C)[C@@H]([C@@]2(F)N=N[C@@H]2C)[C@@H]1C  162 ± 4  -7 ± 4
CC1NN=C1F.Cc1cn(C)nc1C>>CC1=NN(C)C[C@@]1(C)[C@@]1(F)N=N[C@@H]1C  165 ± 4  -6 ± 4
C=CN(C)C.CC(=O)OC1CO1>>C=C(O[C@@H]1CO1)O[C@H](C)N(C)C  150 ± 4  46 ± 4
C=CN(C)C.CC(=O)OC1CO1>>C=C(OCCN(C)C)OC1CO1  240 ± 4  73 ± 4
CC(CS)/C(N)=C/S>>C[C@@H]1CS[C@]1(N)CS  131 ± 2  -11 ± 2
CC(CS)/C(N)=C/S>>C[C@@H]1CS[C@@]1(N)CS  133 ± 2  -3 ± 2
CC(CS)/C(N)=C/S>>CC(CS)C(=N)CS  159 ± 2  4 ± 2
CC(CS)/C(N)=C/S>>C[C@@H]1CS[C@@H](S)[C@@H]1N  246 ± 9  -45 ± 2
CC(CS)/C(N)=C/S>>C=C(C)/C(N)=C/S.S  312 ± 2  72 ± 2
C#CC1[SH+][BH-]1C>>C#CCB(C)S  139 ± 2  -125 ± 2
C#CC1[SH+][BH-]1C>>C.C#CC1BS1  143 ± 2  40 ± 2
C#CC1[SH+][BH-]1C>>BC.C#CC=S  164 ± 2  165 ± 2
C#CC1[SH+][BH-]1C>>C[B-]1=C(C=[SH+])C1  185 ± 2  10 ± 2
C#CC1[SH+][BH-]1C>>C=C1C2[BH-](C)[S+]12  204 ± 2  -43 ± 2
CC/C=C1\CC1C>>CC(C)C1=CC1C  344 ± 8  51 ± 1
C=CCC1CO1.O=CO>>C[C@@H](C[C@H]1CO1)OC=O  142 ± 2  -78 ± 2
C=CCC1CO1.O=CO>>O=COCCCC1CO1  164 ± 2  -67 ± 2
C=CCC1CO1.O=CO>>OC(O)C/C=C\C1CO1  164 ± 2  -17 ± 2
C=CCC1CO1.O=CO>>C=CCC(CO)O[C]O  243 ± 2  59 ± 2
FC1CO1.O=CO>>O=COCC(O)F  209 ± 2  -132 ± 2
FC1CO1.O=CO>>OC(O)C1(F)CO1  341 ± 2  -15 ± 2
OB(O)C1CO1>>OCC1OB1O  214 ± 2  86 ± 2
OB(O)C1CO1>>C=COB(O)O  230 ± 2  -169 ± 2
OB(O)C1CO1>>O=CCB(O)O  237 ± 9  -113 ± 2
OB(O)C1CO1>>C1CO1.O=BO  311 ± 2  121 ± 2
OB(O)C1CO1>>OB1OCC1O  327 ± 2  31 ± 2
CC1CSC=C(N=O)C1>>C=C(C=S)N=O.C=CC  258 ± 3  220 ± 9
CC1CSC=C(N=O)C1>>C=C(C)CC(C=S)N=O  337 ± 3  133 ± 3
CC1CSC=C(N=O)C1>>CC1C=[S+][CH-]/C(=N\O)C1  377 ± 9  69 ± 3
CC1CSC=C(N=O)C1>>O=N[C@@H]1C[C@@H]2CS[C@H]1C2  431 ± 3  1 ± 3
C=C(N)C#CN.CC/C(F)=C\Cl>>C=C(N)C(=C=N)[C@@H](Cl)[C@@H](F)CC  144 ± 4  -162 ± 4
C=C1CCN1CC>>CCN=C1CCC1  226 ± 9  -25 ± 2
C=C1CCN1CC>>C=C.CC1=NCC1  245 ± 2  78 ± 2
C=C1CCN1CC>>C=C.C=C1CCN1  325 ± 2  105 ± 2